Isomers, calculated energies in kJ/mol (gas phase, electronic energies; best shapes found; ±3 kJ/mol)

| isomer | energy |
|---|---|
| C=C/N=C(\N)C(N)=C=O | 0 |
| C=C/N=C(/N)C(N)=C=O | 12 |
| [C-]#[N+]C(C)(N)C(N)=C=O | 57 |
| NC(=C=O)C1(N)CC=N1 | 78 |
| NC1(C(=[NH2+])C=O)C=C[N-]1 | 142 |

---

| isomer | energy |
|---|---|
| CS/N=C/C(=O)CN1CC1 | 0 |
| CS/N=C\C(=O)CN1CC1 | 18 |
| CSN=C=C(O)CN1CC1 | 97 |

---

| isomer | energy |
|---|---|
| C[C@@H]1SCC[C@@H](O)[C@@H]1N | 0 |
| C=C[C@@H](O)[C@H](N)[C@H](C)S | 83 |
| C[C@H](S)[C@H]1N[C@@H](C)[C@H]1O | 111 |

---

| isomer | energy |
|---|---|
| C=NC(CSC)C(=O)CC | 0 |
| CCC1=C(CSC)NCO1 | 6 |
| C=[NH+]/C(CSC)=C(\[O-])CC | 41 |
| CC=C=C(CSC)NCO | 101 |
| CCC1=[O+][CH-]NC1CSC | 198 |